Calculated barriers (electronic energies, gas phase; relative to separate molecules)

# C#[N+][O-].COCC#N
  COCc1ncno1   activation energy 15.6 ± 0.6 kcal/mol
  COCC#N.[C-]#[N+]O   activation energy 51.4 ± 0.6 kcal/mol
  COCC(=N)C#[N+][O-]   activation energy 62.2 ± 0.6 kcal/mol
  [CH]N(OC)OCC#N   activation energy 83.4 ± 0.6 kcal/mol

# C#N.C#[N+][O-]
  c1ncon1   activation energy 15.0 ± 0.4 kcal/mol
  C=NOC#N   activation energy 44.3 ± 0.3 kcal/mol
  [C-]#[N+]O.[C-]#[NH+]   activation energy 46.9 ± 0.4 kcal/mol
  C#N.[C-]#[N+]O   activation energy 56.9 ± 0.4 kcal/mol

# C#N.c1ccoc1
  C1=C[C@H]2N=C[C@@H]1O2   activation energy 33.4 ± 0.5 kcal/mol
  N#CC1C=CCO1   activation energy 44.5 ± 0.5 kcal/mol
  O=CC1C=CC=N1   activation energy 72.8 ± 0.5 kcal/mol
  C1=C[C@H]2C=N[C@H]2O1   activation energy 78.5 ± 0.5 kcal/mol
  C1=N[C@H]2O[C@H]3[C@@H]1[C@H]32   activation energy 82.8 ± 2.1 kcal/mol
  N#CC1C=C[CH-][OH+]1   activation energy 85.1 ± 0.5 kcal/mol
  N=Cc1ccco1   activation energy 91.8 ± 0.6 kcal/mol
  N=CC1C=C=CO1   activation energy 94.8 ± 0.8 kcal/mol

# N#CCC(=O)O.c1ccoc1
  O=C(O)CC1=N[C@H]2C=C[C@@H]1O2   activation energy 32.3 ± 0.8 kcal/mol
  N#CCC(=O)OC1CC=CO1   activation energy 34.3 ± 0.8 kcal/mol
  N#CC[C@]1(O)O[C@H]2C=C[C@@H]1O2   activation energy 35.7 ± 0.8 kcal/mol
  O=C(O)C=C=NC1CC=CO1   activation energy 43.4 ± 0.8 kcal/mol
  N#C[C@H](C(=O)O)[C@@H]1C=CCO1   activation energy 52.3 ± 0.8 kcal/mol

# C#CC#N.c1ccoc1
  N#CC1=C[C@H]2C=C[C@@H]1O2   activation energy 21.7 ± 0.6 kcal/mol
  C#CC1=N[C@H]2C=C[C@@H]1O2   activation energy 32.5 ± 0.6 kcal/mol
  C1=C=N[C@H]2C=CO[C@H]2C=1   activation energy 39.4 ± 0.6 kcal/mol
  C1=C=N[C@H]2OC=C[C@H]2C=1   activation energy 43.5 ± 0.6 kcal/mol
  N=C=C=Cc1ccco1   activation energy 56.7 ± 0.6 kcal/mol

# N#CCN.c1ccoc1
  NCC1=N[C@H]2C=C[C@@H]1O2   activation energy 35.4 ± 0.6 kcal/mol
  NC=C=NC1CC=CO1   activation energy 53.1 ± 0.7 kcal/mol
  N#CCNC1CC=CO1   activation energy 65.5 ± 0.6 kcal/mol
  N=C(CN)C1[C]OC=C1   activation energy 84.9 ± 0.6 kcal/mol
  N=C(CN)c1ccoc1   activation energy 90.8 ± 0.7 kcal/mol

# N#CS.c1ccoc1
  S=C=NC1C=COC1   activation energy 17.1 ± 0.6 kcal/mol
  S=C=NC1CC=CO1   activation energy 20.6 ± 0.6 kcal/mol
  SC1=N[C@H]2C=C[C@@H]1O2   activation energy 29.1 ± 0.6 kcal/mol

# N#COc1ccccc1.c1ccoc1
  N#COC1=C[C@H]2C=C[C@@H]1[C@H]1C=CO[C@@H]21   activation energy 39.7 ± 1.0 kcal/mol
  N#COC1=CCC=CC1c1ccco1   activation energy 60.4 ± 1.0 kcal/mol
  N#COC1=C=C[C@H]([C@@H]2CC=CO2)C=C1   activation energy 99.3 ± 2.2 kcal/mol

# N#Cc1ccc(N)cc1.c1ccoc1
  N#C[C@]12C=CC(N)=C[C@H]1[C@@H]1C=C[C@H]2O1   activation energy 41.4 ± 1.0 kcal/mol
  N#CC1=C[C@H]2C(N)=C[C@@H]1[C@H]1OC=C[C@H]12   activation energy 41.6 ± 1.0 kcal/mol
  N#CC1=C[C@H]([C@@H]2C=COC2)C(=N)C=C1   activation energy 48.9 ± 1.0 kcal/mol
  NC1=C[C@H]2C(=C=N[C@H]3OC=C[C@H]32)C=C1   activation energy 66.0 ± 1.0 kcal/mol

# N#CC1CC1.c1ccoc1
  C1=C[C@H]2O[C@@H]1N=C2C1CC1   activation energy 34.4 ± 0.7 kcal/mol
  C(=NC1C=COC1)=C1CC1   activation energy 59.6 ± 0.7 kcal/mol
  C(=NC1CC=CO1)=C1CC1   activation energy 60.7 ± 0.7 kcal/mol
  N#CC1(C2C=CCO2)CC1   activation energy 62.8 ± 0.7 kcal/mol
  N#C[C@H]1C[C@@H]2C=CO[C@@H]2C1   activation energy 70.5 ± 2.1 kcal/mol
  N#CC1(C2CC=CO2)CC1   activation energy 90.5 ± 0.7 kcal/mol

# N#Cc1ccco1.c1ccoc1
  N#C[C@]12C=C[C@H](O1)[C@H]1OC=C[C@H]12   activation energy 28.3 ± 0.8 kcal/mol
  N#CC1=C[C@H]2[C@@H](O1)[C@@H]1C=C[C@H]2O1   activation energy 30.3 ± 0.9 kcal/mol
  N#C[C@]12OC=C[C@H]1[C@H]1C=C[C@@H]2O1   activation energy 31.3 ± 0.9 kcal/mol
  N#C[C@]12C=C[C@H](O1)[C@H]1C=CO[C@H]12   activation energy 31.7 ± 0.8 kcal/mol
  N#C[C@]12C=C[C@H](O1)[C@@H]1C=CO[C@@H]12   activation energy 32.4 ± 0.8 kcal/mol
  N#Cc1ccc(C2C=CCO2)o1   activation energy 50.8 ± 0.8 kcal/mol
  N#Cc1occc1C1C=CCO1   activation energy 53.5 ± 0.8 kcal/mol
  C1=N[C@H]2C=CO[C@H]2[C@@H]2C=COC=12   activation energy 60.4 ± 0.8 kcal/mol
  C1=N[C@H]2OC=C[C@H]2[C@@H]2C=COC=12   activation energy 63.5 ± 0.8 kcal/mol
  C1=N[C@H]2OC=C[C@H]2[C@H]2C=COC=12   activation energy 63.8 ± 0.8 kcal/mol
  N=C=C1OC=CC1c1ccco1   activation energy 77.8 ± 0.9 kcal/mol
  N=C(c1ccco1)c1ccco1   activation energy 88.5 ± 0.9 kcal/mol

# N#CC(F)F.c1ccoc1
  FC(F)C1=N[C@H]2C=C[C@@H]1O2   activation energy 26.7 ± 0.7 kcal/mol
  FC(F)=C=NC1CC=CO1   activation energy 57.0 ± 0.7 kcal/mol
  N#CC(F)(F)C1C=CCO1   activation energy 59.5 ± 0.7 kcal/mol
  O=CC1C=CC(C(F)F)=N1   activation energy 64.4 ± 0.7 kcal/mol
  N#C[C@H](F)[C@@H]1C=C[C@H](F)O1   activation energy 68.8 ± 2.1 kcal/mol
  N#C[C@H]1C=C[C@@H](C(F)F)O1   activation energy 72.0 ± 0.8 kcal/mol